Computed reactions and their energies (gas phase, no zero-point energy; relative to the pair in contact; products in contact; machine-learned potential)

product, reaction energy (kcal/mol)

Reactions of CP(C)C1=CCC1.[Cl-]
CP(C)/[C-]=C/CCCl	40.0 ± 0.6
C=C/C=[C-]/P(C)C.Cl	51.3 ± 0.6
Reactions of CS(=O)C1=CCC1.[Cl-]
CCl.[O-]SC1=CCC1	22.2 ± 0.6  (substitution at carbon)
CS[O-].ClC1=CCC1	34.6 ± 0.6  (substitution at carbon)
CS([O-])=C=CCCCl	27.9 ± 0.6
Reactions of ClCC1=CCC1.[Cl-]
C=C1CCC1Cl.[Cl-]	0.1 ± 0.5
C=C1C=CC1.Cl.[Cl-]	17.8 ± 0.5  (loss of hydrogen chloride)
ClC/[C-]=C/CCCl	43.4 ± 0.5
[CH2-]C/C(=C/Cl)CCl	56.8 ± 0.5
Reactions of FC(F)C1=CCC1.[Cl-]
FC(Cl)C1=CCC1.[F-]	30.3 ± 0.6  (substitution at carbon)
FC(F)/[C-]=C/CCCl	37.8 ± 0.6
[CH2-]C/C(=C/Cl)C(F)F	61.8 ± 0.6
[CH-]=C(CCCl)C(F)F	42.1 ± 0.6
FC(F)[C-](Cl)C1CC1	41.0 ± 0.6
Reactions of SC1=CCC1.[Cl-]
S=C1CCC1.[Cl-]	-4.8 ± 0.4  (hydrogen shift, carried by another molecule)
CCC=C=S.[Cl-]	2.8 ± 0.4
ClC1=CCC1.[SH-]	31.3 ± 0.4  (substitution at carbon)
[CH2-]C/C(S)=C/Cl	64.5 ± 0.4
S/[C-]=C/CCCl	42.0 ± 0.4
Reactions of O=CC1=CCC1.[Cl-]
[CH-]=C(C=O)CCCl	37.2 ± 0.5
[O-]C1CC/C1=C\Cl	38.5 ± 0.5
[CH2-]C/C(C=O)=C\Cl	56.6 ± 2.1
C=CC=C=C[O-].Cl	43.6 ± 0.5
[O-]C=C=CCCCl	34.3 ± 0.5
Reactions of ClCC1=CCC1.[C-]#N
N#CCC1=CCC1.[Cl-]	-36.8 ± 0.6  (substitution at carbon)
C=C1CCC1C#N.[Cl-]	-34.4 ± 0.6
N#CC1(CCl)[CH-]CC1	17.5 ± 0.6  (addition)
C#N.C=C1C=CC1.[Cl-]	-17.3 ± 0.6  (loss of chloride)
N#CCC/C=[C-]/CCl	6.5 ± 0.6
[CH-]=C(CCl)CCC#N	8.1 ± 0.6
Reactions of OC1=CCC1.[C-]#N
C#N.[O-]C1=CCC1	2.4 ± 0.5  (hydrogen transfer between molecules)
N#CC1CC[C-]1O	35.4 ± 0.5  (addition)
N#CCC/C=[C-]/O	25.4 ± 0.5
N=[C-]C1(O)C=CC1	56.0 ± 0.5  (addition)
[CH-]=NC1(O)C=CC1	66.2 ± 0.5  (addition)
N=[C-]CCC=C=O	46.6 ± 0.5
[CH-]=NC1CC=C1O	68.4 ± 0.5  (addition)
[CH2-]C/C(O)=C/C#N	29.8 ± 0.5
Reactions of N#CC1=CCC1.[C-]#N
N#C[C-]1CCC1C#N	-5.4 ± 0.6  (addition)
C#N.N#C[C-]1C=CC1	17.9 ± 0.6  (hydrogen transfer between molecules)
N#CC1(C#N)[CH-]CC1	18.8 ± 0.6  (addition)
N#C/[C-]=C/CCC#N	-11.3 ± 0.6
[CH-]=C(C#N)CCC#N	-0.9 ± 0.6
N#C/N=[C-]\C1=CCC1	34.8 ± 0.6  (addition)
Reactions of ClCC1=CCC1.[CH2-]C#N
C=C1CCC1CC#N.[Cl-]	-51.0 ± 0.6
CC#N.Cl[CH-]C1=CCC1	3.4 ± 0.6  (hydrogen transfer between molecules)
CC#N.ClCC1=[C-]CC1	16.0 ± 0.7  (hydrogen transfer between molecules)
C=C1C=CC1.CC#N.[Cl-]	-35.1 ± 0.6  (loss of chloride)
CC#N.ClCC1=CC[CH-]1	16.7 ± 0.6  (hydrogen transfer between molecules)
N#CCCC/C=[C-]/CCl	-8.6 ± 0.6
Reactions of C#CCC1=CCC1.[CH2-]C#N
[CH-]=C(CC#N)CC1=CCC1	-9.3 ± 0.7  (addition)
C#CCC1(CC#N)[CH-]CC1	5.0 ± 0.7  (addition)
C#CC[C-]1CCC1CC#N	-0.6 ± 0.7  (addition)
C#CCC(=[CH-])CCCC#N	-4.6 ± 0.7
Reactions of BrC1=CCC1.[CH2-]C#N
N#CCC1=CCC1.[Br-]	-64.1 ± 0.7  (substitution at carbon)
BrC1=[C-]CC1.CC#N	7.5 ± 0.6  (hydrogen transfer between molecules)
BrC1=CC[CH-]1.CC#N	7.9 ± 0.6  (hydrogen transfer between molecules)
BrC1=C[CH-]C1.CC#N	4.3 ± 0.6  (hydrogen transfer between molecules)
N#CCCC/C=[C-]/Br	-24.2 ± 0.6
C=C=CCCC#N.[Br-]	-61.0 ± 0.7
C#CCCCC#N.[Br-]	-61.1 ± 0.7